Isomers, calculated energies in kJ/mol (gas phase, electronic energies; best shapes found; ±2 kJ/mol)

COC1(F)CN(P)CCS1  0
CO[C@@H](F)[C@@H]1SCCN1P  6
COC1(CF)SCCN1P  24
COC(=S)CN(P)CCF  55
COC(C)(F)SCCN=P  62
C=CSC(F)(CNP)OC  66
CCSC(F)(CN=P)OC  79
CO/C(F)=C/N(P)CCS  102

---

C/N=C(\Cl)CC=N  0
CN/C(Cl)=C/C=N  14
CNC(Cl)=C=CN  98

---

CC1CCC=N1  0
C=C(C)/N=C/C  60
C/C=C/N=C/C  62
C=C/N=C/CC  72
C/C=N/C1CC1  103
C=CNC1CC1  125

---

C=N/N=C(\C)C(=C)N  0
C=N/N=C1/CCC1N  58
C=C(N)C(=C)/N=N\C  86
C/N=N\C1=C(N)CC1  105

---

C/C=N/C(Br)C(=O)O  0
C=CNC(Br)C(=O)O  7
C/C=[NH+]/C(Br)=C(\[O-])O  75
C=CNC(Br)=C(O)O  113
N=CCO/C(O)=C\Br  162

---

C[C@@H]1N[C@H](C)C(=O)O1  0
C[C@@H]1N[C@@H](C)C(=O)O1  4
C/C=N/C(C)C(=O)O  32
C=CNC(C)C(=O)O  43